Computed reactions, easiest found (gas phase, no zero-point energy; reactants and products apart; closed-shell steps only)

CC1=NSCN1.O=C(Br)OCO
* C=O.CC1=NSCN1.O=C(O)Br, barrier 22 ± 1 kcal/mol; ΔE +17 ± 1 kcal/mol
* C/C(=N/SCN)OCOC(=O)Br, barrier 38 ± 1 kcal/mol; ΔE +2 ± 1 kcal/mol
* CC1=NSCN1C(O)(Br)OCO, barrier 46 ± 1 kcal/mol; ΔE -1 ± 1 kcal/mol
* OCOC(O)(Br)CC1=NSCN1, barrier 75 ± 1 kcal/mol; ΔE -4 ± 1 kcal/mol

* * *

CC/C(Cl)=C/OC
* CC=C=COC.Cl, barrier 76 ± 1 kcal/mol; ΔE +30 ± 1 kcal/mol

* * *

CC1(ONN)CC1
* CC1(O)CC1.N=N, barrier 31 ± 1 kcal/mol; ΔE -11 ± 1 kcal/mol
* C=C1CC1.NNO, barrier 80 ± 1 kcal/mol; ΔE +30 ± 1 kcal/mol
* CC1(N)CC1.N=O, barrier 86 ± 1 kcal/mol; ΔE +11 ± 2 kcal/mol

* * *

C=CC1(O)C=NN=C1Cl
* C=CC1N=NC(Cl)=C1O, barrier 30 ± 1 kcal/mol; ΔE -1 ± 1 kcal/mol
* C=CC1(Cl)N=NC=C1O, barrier 34 ± 1 kcal/mol; ΔE 0 ± 1 kcal/mol
* O[C@]12[C@@H]3C[C@@]1(Cl)N=N[C@@H]32, barrier 44 ± 1 kcal/mol; ΔE +14 ± 1 kcal/mol
* O[C@@]12[C@H]3C[C@@H]1[C@]2(Cl)N=N3, barrier 46 ± 1 kcal/mol; ΔE +17 ± 1 kcal/mol
* C=CC1=CN=NC1(O)Cl, barrier 48 ± 1 kcal/mol; ΔE -6 ± 1 kcal/mol
* C=CC1=C(Cl)N=NC1O, barrier 48 ± 1 kcal/mol; ΔE -3 ± 1 kcal/mol

* * *

C[C@@H]1CCC[C@H](Cl)[C@@H]1N=C=S
* C[C@@H]1CCC=C[C@@H]1N=C=S.Cl, barrier 65 ± 1 kcal/mol; ΔE +20 ± 1 kcal/mol
* C=CCCCC(Cl)/C=N/C=S, barrier 73 ± 1 kcal/mol; ΔE +44 ± 1 kcal/mol
* C/C=C/CCC(Cl)/C=N\C=S, barrier 73 ± 1 kcal/mol; ΔE +43 ± 1 kcal/mol
* C=CCCCC(Cl)/C=N\C=S, barrier 78 ± 1 kcal/mol; ΔE +45 ± 1 kcal/mol
* C[C@@H]1CC[C@@H]2C(S)=N[C@H]1[C@H]2Cl, barrier 89 ± 1 kcal/mol; ΔE +6 ± 1 kcal/mol

* * *

FC1=C[C@@H]2S[C@H]12.On1o[nH]snc(F)c1=S
* Fc1ns[nH]on(O[C@]2(F)C[C@@H]3S[C@@H]32)c1=S, barrier 43 ± 1 kcal/mol; ΔE -36 ± 1 kcal/mol
* ON1ONSN=C(F)[C@]1(S)[C@@]1(F)C=C2S[C@@H]21, barrier 54 ± 1 kcal/mol; ΔE +28 ± 1 kcal/mol

* * *

O=Cc1cnc[nH]1
* O/C=C1/C=NC=N1, barrier 28 ± 1 kcal/mol; ΔE +16 ± 1 kcal/mol
* O=CC1=NCN=C1, barrier 55 ± 1 kcal/mol; ΔE +22 ± 1 kcal/mol
* O=CC1C=NC=N1, barrier 58 ± 1 kcal/mol; ΔE +26 ± 1 kcal/mol
* O=C=C1C=NCN1, barrier 92 ± 1 kcal/mol; ΔE +39 ± 1 kcal/mol
* N=CN=C=CC=O, barrier 108 ± 1 kcal/mol; ΔE +45 ± 1 kcal/mol

* * *

CS(=O)c1cnc[nH]1
* [CH2-][S+](O)c1cnc[nH]1, barrier 52 ± 1 kcal/mol; ΔE +27 ± 1 kcal/mol
* [O-]SCC1=[NH+]CN=C1, barrier 79 ± 1 kcal/mol; ΔE +20 ± 1 kcal/mol